Lowest calculated barriers found (electronic energies, gas phase; products apart; closed-shell steps only; from a machine-learned potential, ±0.03 eV)

Reactant: COCC(O)(C#N)CCC#N
Product: COCC1(C#N)CCC(=N)O1
Reaction energy: -0.09 eV
Barrier: 2.72 eV

Reactant: COCC(O)(C#N)CCC#N
Product: C=CC#N.COCC(O)=C=N
Reaction energy: 2.43 eV
Barrier: 3.07 eV

Reactant: COCC(O)(C#N)CCC#N
Product: COC/C(C#N)=C\CC#N.O
Reaction energy: 0.63 eV
Barrier: 3.31 eV

Reactant: COCC(O)(C#N)CCC#N
Product: COCC(O)(C#N)CC=C=N
Reaction energy: 1.11 eV
Barrier: 4.07 eV

Reactant: COCC(O)(C#N)CCC#N
Product: COC.N#CCCC(=O)C#N
Reaction energy: 0.88 eV
Barrier: 4.29 eV

---

Reactant: N=COCC(N)C(N)N
Product: NC(N)[C@H]1CO[C@H](N)N1
Reaction energy: -0.16 eV
Barrier: 2.22 eV

Reactant: N=COCC(N)C(N)N
Product: C=C(N)C(N)N.NC=O
Reaction energy: -0.02 eV
Barrier: 2.27 eV

Reactant: N=COCC(N)C(N)N
Product: N.N=COCC(N)C=N
Reaction energy: 0.70 eV
Barrier: 2.36 eV

Reactant: N=COCC(N)C(N)N
Product: N=CN.N=COC[CH-][NH3+]
Reaction energy: 3.22 eV
Barrier: 2.89 eV

Reactant: N=COCC(N)C(N)N
Product: N.N=CO/C=C\C(N)N
Reaction energy: 0.78 eV
Barrier: 3.29 eV

Reactant: N=COCC(N)C(N)N
Product: N[C@H]1CO[C@H](N)C1(N)N
Reaction energy: -0.32 eV
Barrier: 4.00 eV